Computed reactions, easiest found (gas phase, no zero-point energy; reactants and products apart; closed-shell steps only)

Start: CN/C(C)=C(/C)ON
  C/N=C(\C)C(C)=O.N   reaction energy -42.7 ± 0.6 kcal/mol   Ea = 14.7 ± 0.6 kcal/mol  (loss of ammonia)


Start: C#CC(=C=N)C(C)=C=N
  C#C/C([C]N)=C(\C)C#N   reaction energy -1.8 ± 0.6 kcal/mol   Ea = 25.6 ± 0.6 kcal/mol  ([1,6] hydrogen shift)
  CC1=C([NH-])C=C=C1C#[NH+]   reaction energy +20.4 ± 2.1 kcal/mol   Ea = 38.6 ± 0.6 kcal/mol  (ring closure (ring of 5))
  C=C=C(C#N)C(C)=C=N   reaction energy -26.6 ± 0.6 kcal/mol   Ea = 52.1 ± 0.6 kcal/mol  ([1,5] hydrogen shift)


Start: CCCN=C=S.S=C[C@]12C[C@H]1C2
  CC/C=N\C(=S)[C@@H](S)[C@]12C[C@H]1C2   reaction energy -3.5 ± 0.8 kcal/mol   Ea = 37.6 ± 0.9 kcal/mol  (addition)


Start: FCOC(F)Br.N#CC1O[SiH2]1
  N#C[C@@H](CO[C@H](F)Br)O[SiH2]F   reaction energy -86.7 ± 0.8 kcal/mol   Ea = 25.4 ± 0.8 kcal/mol


Start: C[SiH]1C=NC1.O=C1NC12CC2
  C[SiH]1CN=CC(=O)C2(CC2)N1   reaction energy -87.0 ± 0.8 kcal/mol   Ea = 19.0 ± 0.8 kcal/mol
  CCC1=NC1=O.C[SiH]1C=NC1   reaction energy -19.0 ± 0.8 kcal/mol   Ea = 31.0 ± 0.8 kcal/mol


Start: N=C(C[SiH3])C(O)C#CF
  N#CC[SiH3].OC=C=CF   reaction energy -8.3 ± 0.6 kcal/mol   Ea = 37.0 ± 0.6 kcal/mol
  N[C@@]1(C[SiH3])O[C@H]1C#CF   reaction energy +11.8 ± 0.6 kcal/mol   Ea = 67.1 ± 0.6 kcal/mol
  N=C(C[SiH3])C1O/C1=C/F   reaction energy -5.6 ± 0.6 kcal/mol   Ea = 82.6 ± 0.7 kcal/mol


Start: CN1OCC=C1CCO
  C=C1CCON1C.C=O   reaction energy +19.4 ± 0.6 kcal/mol   Ea = 37.2 ± 0.6 kcal/mol  (loss of formaldehyde)
  C/N=C(/CC=O)CCO   reaction energy -34.2 ± 0.6 kcal/mol   Ea = 46.7 ± 2.1 kcal/mol
  C/N=C(\CCO)C1CO1   reaction energy -10.1 ± 0.6 kcal/mol   Ea = 57.1 ± 2.1 kcal/mol  ([1,3] shift of a group)
  C=N/C(=C\CO)CCO   reaction energy -23.1 ± 0.6 kcal/mol   Ea = 60.1 ± 0.6 kcal/mol
  C[NH+]1OC=C[C-]1CCO   reaction energy +50.7 ± 0.6 kcal/mol   Ea = 70.8 ± 0.6 kcal/mol  (hydrogen shift)


Start: C=C=C(N)/C(O)=C(/C)O
  C=C/C(N)=C(/O)C(C)=O   reaction energy -34.1 ± 0.6 kcal/mol   Ea = 8.9 ± 0.6 kcal/mol  ([1,5] hydrogen shift)
  C=CC(=[NH2+])/C([O-])=C(/C)O   reaction energy -5.0 ± 2.1 kcal/mol   Ea = 25.9 ± 0.6 kcal/mol  ([1,4] hydrogen shift)
  C=C1C([NH3+])=C([O-])C1(C)O   reaction energy +17.7 ± 0.6 kcal/mol   Ea = 64.7 ± 0.6 kcal/mol


Start: CC/C=N\C1CCOC1
  C/C=C/N=C\COCC   reaction energy +13.2 ± 0.6 kcal/mol   Ea = 77.2 ± 0.6 kcal/mol
  C.C=C/N=C1\CCOC1   reaction energy +13.9 ± 0.6 kcal/mol   Ea = 79.2 ± 0.6 kcal/mol  (loss of methane)
  C/C=C\N=C/CCOC   reaction energy +15.1 ± 0.6 kcal/mol   Ea = 79.7 ± 0.6 kcal/mol
  CC[C]NC1CCOC1   reaction energy +30.8 ± 0.6 kcal/mol   Ea = 81.4 ± 0.6 kcal/mol  ([1,2] hydrogen shift)
  C=CC(CO)/N=C\CC   reaction energy +8.3 ± 0.6 kcal/mol   Ea = 85.0 ± 0.6 kcal/mol
  CC/C=N\C(C=O)CC   reaction energy -4.0 ± 0.6 kcal/mol   Ea = 85.0 ± 2.1 kcal/mol


Start: C/C([SiH3])=C(/O)C(=O)CN
  C=C([SiH3])/C(O)=C(\O)CN   reaction energy +10.2 ± 0.6 kcal/mol   Ea = 35.0 ± 0.7 kcal/mol  ([1,5] hydrogen shift)
  C[C@@]1([SiH3])C(=O)[C@@]1(O)CN   reaction energy +27.1 ± 0.6 kcal/mol   Ea = 44.0 ± 0.7 kcal/mol
  CC([SiH3])C(=O)C(=O)CN   reaction energy -5.5 ± 0.6 kcal/mol   Ea = 60.9 ± 0.6 kcal/mol  ([1,3] hydrogen shift)
  C=N.CC([SiH3])C(O)=C=O   reaction energy +45.4 ± 0.6 kcal/mol   Ea = 67.7 ± 0.6 kcal/mol
  NCC(=O)/C(O)=C\C[SiH3]   reaction energy +0.8 ± 0.6 kcal/mol   Ea = 71.6 ± 2.1 kcal/mol


Start: C=C1OCOC1=N
  C=C(C#N)OCO   reaction energy +5.0 ± 0.5 kcal/mol   Ea = 69.4 ± 0.5 kcal/mol
  CC(=C=N)OC=O   reaction energy +11.4 ± 0.5 kcal/mol   Ea = 83.2 ± 0.5 kcal/mol
  C#CC(=N)OCO   reaction energy +27.8 ± 0.5 kcal/mol   Ea = 91.1 ± 0.5 kcal/mol
  C=COCOC#N   reaction energy +23.7 ± 0.5 kcal/mol   Ea = 107.1 ± 0.5 kcal/mol


Start: O[C@@H]1[C@H]2C[SiH2][C@@H]1C(=S)C2
  O=CC1C[SiH2]C=C(S)C1   reaction energy +3.9 ± 0.6 kcal/mol   Ea = 38.4 ± 0.7 kcal/mol
  O[C@@H]1[C@@H]2C=C(S)[C@H]1[SiH2]C2   reaction energy +6.1 ± 0.6 kcal/mol   Ea = 57.7 ± 0.6 kcal/mol
  O[C@H]1C2=C(S)C[C@@H]1C[SiH2]2   reaction energy +37.0 ± 0.6 kcal/mol   Ea = 63.1 ± 0.6 kcal/mol  ([1,3] hydrogen shift)
  S[C@]12C[C@@H]3C[SiH2][C@H]1[C@@H]3O2   reaction energy +22.4 ± 0.6 kcal/mol   Ea = 64.4 ± 0.6 kcal/mol
  OC1=CC(=S)CC1C[SiH3]   reaction energy +8.4 ± 0.6 kcal/mol   Ea = 71.9 ± 0.6 kcal/mol
  O=CC1C[SiH2]CC(=S)C1   reaction energy +3.0 ± 0.6 kcal/mol   Ea = 79.5 ± 0.6 kcal/mol
  O=CC1[SiH2]CCCC1=S   reaction energy +2.2 ± 0.6 kcal/mol   Ea = 87.0 ± 0.6 kcal/mol